Calculated barriers (gas phase, no zero-point energy; ±0.02 eV)

{
 "reactant": "C=CC#CCSCC",
 "reactions_ev": [
  {
   "product": "C=C=CC=C.CC=S",
   "barrier": 1.81
  },
  {
   "product": "C=C=C=CCSCC",
   "barrier": 3.0,
   "type": "[1,5] shift of a group"
  },
  {
   "product": "C=C=C=C=C.CCS",
   "barrier": 3.3
  }
 ]
}